Computed reactions, easiest found (gas phase, no zero-point energy; relative to the pair in contact; products in contact; ±3 kJ/mol)

reaction, barrier, reaction energy (kJ/mol)
CS(=O)(=O)/C=C/C#N.[C-]#N >> CS(=O)([O-])=CC(C#N)C#N  21  -39
CS(=O)(=O)/C=C/C#N.[C-]#N >> CS(=O)(=O)C(C#N)[CH-]C#N  30  -55
C=C[O-].CS(=O)(=O)/C=C\C#N >> C=CO.CS(=O)([O-])=C=CC#N  25  19
C=C[O-].CS(=O)(=O)/C=C\C#N >> C=CO.CS(=O)(=O)/C=[C-]\C#N  25  12
C=C[O-].CS(=O)(=O)/C=C\C#N >> C=CO.C=S(=O)([O-])/C=C\C#N  43  34
C=C[O-].CS(=O)(=O)/C=C\C#N >> CC=O.CS(=O)([O-])=C=CC#N  94  11
CC#[O+].N#C/C=C\c1ccncc1 >> CC(=O)[N+]#C/C=C\c1ccncc1  4  -5
CC#[O+].N#C/C=C\c1ccncc1 >> CC1=[O+][C@H](C#N)C=C2C=CN=C[C@H]21  131  101
CS/C=C/C#N.[OH-] >> CSC(O)[CH-]C#N  31  -42
CS/C=C/C#N.[OH-] >> CO.N#C/C=C/[S-]  85  -107